Computed reactions, easiest found (electronic energies, gas phase; products apart; closed-shell steps only; from a machine-learned potential)

# O=C(CCCO)Cc1ccco1

| product | barrier (kJ/mol) | reaction energy (kJ/mol) | kind |
|---|---|---|---|
| OCCC/C(O)=C\c1ccco1 | 276 ± 2 | 31 ± 2 | [1,3] hydrogen shift |
| OCCCC1=C[C@H]2OC=C[C@H]2O1 | 294 ± 2 | 64 ± 2 |  |
| O=C1C[C@H](CO)[C@H]2C=C[C@H](C1)O2 | 374 ± 2 | 236 ± 2 |  |
| O=CC=C=CCC(=O)CCCO | 394 ± 2 | 126 ± 2 |  |
| C=O.CCC(=O)Cc1ccco1 | 395 ± 2 | 80 ± 2 | loss of formaldehyde |

* * *

# N[C@H]1C(=O)[C@H]2C[C@@H]12

| product | barrier (kJ/mol) | reaction energy (kJ/mol) | kind |
|---|---|---|---|
| N/C=C\CC=C=O | 121 ± 2 | -33 ± 2 |  |
| NC1C=CCC1=O | 268 ± 9 | -111 ± 2 |  |
| N[C@H]1C(O)=C2C[C@H]21 | 328 ± 2 | 217 ± 2 | [1,3] hydrogen shift |
| NC(C=O)C1C=C1 | 354 ± 2 | 120 ± 2 |  |

* * *

# COCC(=O)CS(C)=O

| product | barrier (kJ/mol) | reaction energy (kJ/mol) | kind |
|---|---|---|---|
| C=C(O)COC.C=S=O | 178 ± 3 | 96 ± 3 |  |
| CO/C=C(\O)CS(C)=O | 189 ± 3 | 19 ± 3 |  |
| COC/C([O-])=C\[S+](C)O | 190 ± 3 | 63 ± 3 | [1,3] hydrogen shift |
| CO/C=C(/O)CS(C)=O | 191 ± 3 | 15 ± 3 |  |
| [CH2-][S+](C)OC(=O)COC | 196 ± 3 | 59 ± 3 | [1,3] shift of a group |
| [CH2-][S+](O)CC(=O)COC | 214 ± 3 | 120 ± 3 | [1,3] hydrogen shift |
| COC/C(O)=C/S(C)=O | 277 ± 3 | 5 ± 3 | [1,3] hydrogen shift |